Loss of methanol: 6 computed examples (gas phase, no zero-point energy; products apart; closed-shell steps only; machine-learned potential, ±2 kJ/mol)

reaction energy, barrier in kJ/mol
C#CCC(S)CO>>C#CCC=S.CO  +121  347
CO[C]CS>>CO.[C]1CS1  +61  150
CNC(OC)SCP>>C/N=C/SCP.CO  +58  228
C/N=C/C(F)OC>>C=N/C=C/F.CO  +106  392
CC/C=C(/NCC)OC>>CCC=C=NCC.CO  +98  247
CO[C@]1([C@@H](C)P)CN1>>CC(P)C1=CN1.CO  +236  352